Loss of carbon dioxide, calculated (electronic energies, gas phase; closed-shell steps only; from a machine-learned potential, ±0.02 eV)

(barrier; eV)
N=CC(NS)C(=O)O>>N/C=C/NS.O=C=O  0.69
CCOC(=O)OC(=O)F>>CCOC(=O)F.O=C=O  1.64
C=CC(OC(C)=N)C(=O)O>>C/C=C/OC(C)=N.O=C=O  1.91
[NH+]#CCC(=O)O>>CC#[NH+].O=C=O  2.25
BN=C=C(C)OC=O>>BNC#CC.O=C=O  2.71
C=CC(OC(C)=N)C(=O)O>>C=CCOC(C)=N.O=C=O  3.27
O=C(O)C/C=C/P>>C/C=C/P.O=C=O  3.29
C=CC(CC(=O)O)OC(C)=N>>C=CC(C)OC(C)=N.O=C=O  3.39
N=CC(NS)C(=O)O>>N=CCNS.O=C=O  3.59